Partners for c1coc(C2CCC2)c1: lowest computed barriers found (gas phase, no zero-point energy; relative to separate molecules; ±0.7 kcal/mol)

| partner | products | barrier (kcal/mol) | reaction energy (kcal/mol) |
|---|---|---|---|
| acetic acid | CC(=O)OC1(C2CCC2)C=CCO1 | 29.8 | 1.6 |
| silane | [SiH3][C@H]1C=C[C@H](C2CCC2)O1 | 38.4 | -4.8 |
| hydrogen bromide | BrC1(C2CCC2)C=CCO1 | 15.6 | -3.8 |
| borane | B[C@H]1C=CO[C@@H]1C1CCC1 | -0.3 | -12.2 |
| methanethiol | CSC1(C2CCC2)C=CCO1 | 35.2 | -4.4 |
| phosphine | PC1(C2CCC2)C=CCO1 | 41.4 | -1.1 |